Substitution at carbon, calculated reaction energy and barrier (gas phase, electronic energies; relative to separate molecules; products apart, ions in contact; closed-shell steps only; from a machine-learned potential)

(reaction energy, barrier; kJ/mol)
C=[N+]=[N-].COCc1ccco1 | N#N.[CH2-][O+](C)Cc1ccco1 | 80 ± 3 | 119 ± 3
C=[N+]=[N-].COCC(F)(F)F | N#N.[CH2-][O+](C)CC(F)(F)F | 101 ± 3 | 122 ± 3
C=[N+]=[N-].COCS(C)(=O)=O | N#N.[CH2-][O+](C)CS(C)(=O)=O | 115 ± 3 | 136 ± 3
COCSC.[N-]=[N+]=N | CN=[N+]=N.COC[S-] | 256 ± 9 | 319 ± 9
C=CN(C)C.COC | C=C[N+](C)(C)C.C[O-] | 174 ± 2 | 331 ± 2
C=[N+](C)[O-].COCC(=O)OC | C=N[O-].COC(=O)C[O+](C)C | 227 ± 3 | 339 ± 3
C=[N+](C)[O-].COC | C=N[O-].C[O+](C)C | 222 ± 2 | 342 ± 2
C=[N+](C)[O-].COCC1CC1 | C=N[O-].C[O+](C)CC1CC1 | 216 ± 3 | 342 ± 3
C=[N+](C)[O-].COCC1CO1 | C=N[O-].C[O+](C)CC1CO1 | 220 ± 3 | 343 ± 3
C=[N+](C)[O-].COCC(N)=O | C=N[O-].C[O+](C)CC(N)=O | 253 ± 3 | 357 ± 3